[1,3] shift of a group, calculated barrier and reaction energy (gas phase, electronic energies; closed-shell steps only; machine-learned potential)

barrier, reaction energy in kcal/mol
- C[C@H]1SC2=C[C@H]1[C@@](F)(C=N)O2 → C[C@H]1SC(=O)[C@@H]2[C@H]1[C@@]2(F)C=N: 24.2 ± 2.1, -72.7 ± 0.8
- FC(=S)C(=S)NP → N=C(SP)C(F)=S: 28.8 ± 0.5, 4.3 ± 0.5
- FC12CCON1C=CS2 → F[C@]12CCO[C@H](C=N1)S2: 29.4 ± 2.1, -29.4 ± 0.6
- CC1(F)N=C1F → CC1=NC1(F)F: 51.2 ± 0.4, -8.9 ± 0.4
- O=C=C1CCCNS1 → O=C1NCCCC1=S: 53.3 ± 0.6, -28.5 ± 0.6
- C=C(NS)OC → CCC(=O)NS: 68.1 ± 0.4, -32.3 ± 0.4